Loss of methane, calculated reaction energy and barrier (electronic energies, gas phase; products apart; closed-shell steps only; from a machine-learned potential)

reaction energy, barrier in kcal/mol
CC/C(NS)=C(\C)PC → C.CC/C(=N\S)C(C)=P: 12.4 ± 0.6, 57.7 ± 0.6
CCC1(C)N=CCN1 → C.CCc1ncc[nH]1: -7.2 ± 0.6, 66.7 ± 0.6
C[C@H]1CC[C@H](C)C1=CN → C.CC1CCC=C1C=N: 14.1 ± 0.6, 68.1 ± 0.6
CC(=O)C(=O)C(C)(P)Cl → C.CC(=O)C(=O)C(=P)Cl: 22.3 ± 0.6, 81.7 ± 2.1
C=C(C)NCC(C)(O)O → C.C=C(C)NCC(=O)O: -0.3 ± 0.6, 82.2 ± 0.7
C=C(F)CC(C)(O)NN → C.C=C(F)CC(=O)NN: -4.4 ± 0.6, 87.9 ± 0.6
COCC(C)CCF → C.CC(C=O)CCF: -0.9 ± 0.6, 89.4 ± 2.1
C/C=C(/N)C[C@H](N)[C@H](C)N → C.C/C=C(/N)CC(N)C=N: 17.4 ± 0.7, 89.8 ± 2.1
C=C(NCC)C(C)(O)SC → C.C=NC(=C)C(C)(O)SC: 20.8 ± 0.7, 90.3 ± 2.1
BC(C)(CC(C)=N)N=N → BC(C)(CC#N)N=N.C: 2.9 ± 0.6, 98.8 ± 0.7
CC(C)(N)C(=C=O)C#N → C.CC(=N)C(=C=O)C#N: 15.7 ± 0.6, 99.0 ± 0.7
CC(=N)/C=N/C(N)=O → C.N#C/C=N/C(N)=O: 12.2 ± 0.6, 103.5 ± 0.6
C/N=C(\C)CCCCl → C.CN=C=CCCCl: 30.1 ± 0.6, 106.7 ± 0.6